Calculated start, saddle point and product (gas phase, electronic energies; ±0.5 kcal/mol)

BC(N)C/C=C\C → [BH3-]C(=[NH2+])C/C=C\C ([1,2] hydrogen shift)

Reactant (Å):
B -0.50 0.25 -2.31
C 0.38 -0.38 -1.20
N 1.38 -1.32 -1.69
C -0.33 -0.98 0.02
C -1.29 -0.03 0.67
C -1.00 0.83 1.65
C 0.34 1.02 2.29
H -0.11 0.27 -3.44
H -1.51 0.82 -2.03
H 0.83 0.58 -0.84
H 2.13 -1.45 -1.01
H 1.80 -1.00 -2.55
H -0.85 -1.88 -0.30
H 0.43 -1.30 0.73
H -2.31 -0.04 0.29
H -1.80 1.46 2.02
H 0.28 0.83 3.37
H 0.68 2.05 2.17
H 1.10 0.36 1.87

Transition state (Å), 2.9 kcal/mol above it:
B -0.33 0.46 -2.17
C 0.23 -0.65 -1.32
N 1.30 -1.38 -1.70
C -0.27 -1.03 0.06
C -1.26 -0.08 0.67
C -0.99 0.80 1.64
C 0.34 1.06 2.28
H 0.20 0.63 -3.23
H -1.41 0.91 -1.91
H 0.47 0.88 -1.23
H 1.91 -1.80 -1.02
H 1.69 -1.21 -2.61
H -0.75 -2.01 -0.08
H 0.58 -1.20 0.72
H -2.26 -0.12 0.28
H -1.81 1.42 1.98
H 0.28 0.90 3.36
H 0.63 2.09 2.12
H 1.13 0.42 1.88

Product (Å), at -1.6 kcal/mol:
B -0.87 0.16 -2.47
C 0.12 -0.46 -1.40
N 1.36 -0.70 -1.71
C -0.28 -0.82 0.00
C -0.90 0.36 0.71
C -0.49 0.89 1.86
C 0.67 0.47 2.71
H -0.32 0.16 -3.55
H -1.90 -0.47 -2.43
H -1.08 1.29 -2.07
H 2.03 -1.06 -1.05
H 1.66 -0.49 -2.65
H -1.03 -1.60 -0.09
H 0.57 -1.22 0.56
H -1.75 0.79 0.21
H -1.05 1.73 2.24
H 0.33 0.18 3.71
H 1.37 1.29 2.84
H 1.22 -0.38 2.30

Changing bonds at start, saddle and product (Å; atoms numbered as listed): C2–H10 1.12, 1.56, 2.22; B1–H10 2.01, 1.31, 1.22